Computed activation energies (gas phase, no zero-point energy; relative to separate molecules; closed-shell steps only; from a machine-learned potential)

C/C(=C(\O)[SiH3])C(C)S
  C/C(=C\O)C(C)S[SiH3]   activation energy 42.2 ± 0.6 kcal/mol
  C[C@H]1C(=O)[SiH2]S[C@H]1C.[H][H]   activation energy 48.0 ± 0.6 kcal/mol
  C[C@H]1S[C@@]1(C)[C@H](O)[SiH3]   activation energy 55.8 ± 0.6 kcal/mol
  C[C@H](S)[C@H](C)C(=O)[SiH3]   activation energy 65.9 ± 0.6 kcal/mol
  CC(=C=[SiH2])C(C)S.O   activation energy 77.1 ± 0.6 kcal/mol

C=CO/C(C)=N/CNO
  C=COC(C)=N.C=NO   activation energy 60.4 ± 0.7 kcal/mol
  C=CO/C(C)=N/C=N.O   activation energy 63.8 ± 0.6 kcal/mol

CCC(F)NCNC
  CC/C=N/CNC.F   activation energy 38.3 ± 0.6 kcal/mol
  CC/C=N\CNC.F   activation energy 44.2 ± 0.6 kcal/mol
  C=NC(F)CC.CN   activation energy 48.5 ± 0.6 kcal/mol
  C=NC.CCC(N)F   activation energy 66.1 ± 0.6 kcal/mol
  C=N.CCC(F)NC   activation energy 80.4 ± 0.6 kcal/mol
  CC.CNC/N=C\F   activation energy 106.0 ± 0.6 kcal/mol
  CC.CNC/N=C/F   activation energy 108.2 ± 0.6 kcal/mol

CC(S)(Cl)CO.Cl[C@]12C[C@H]1CO2
  C[C@@](S)(Cl)CO[C@@]1(Cl)C[C@H]1CO   activation energy 66.5 ± 0.8 kcal/mol

C=NP/C=C/C(Cl)=C=O
  C=NPC1C=C(Cl)C1=O   activation energy 26.9 ± 0.6 kcal/mol
  C#N.O=C=C(Cl)CC=P   activation energy 45.0 ± 0.6 kcal/mol
  C#N.O=C/C(Cl)=C\C=P   activation energy 46.6 ± 0.6 kcal/mol
  O=C1CN2PC2C=C1Cl   activation energy 48.9 ± 0.6 kcal/mol
  C=N/P=C\C=C(\Cl)[C]O   activation energy 60.5 ± 0.7 kcal/mol

O=C(CO)CC(P)Cl
  Cl.O=C(CO)CC=P   activation energy 47.8 ± 0.6 kcal/mol
  C=C(O)CO.P=CCl   activation energy 51.8 ± 0.6 kcal/mol
  Cl.O=C(/C=C/P)CO   activation energy 55.5 ± 0.6 kcal/mol
  O[C@]1(C[C@H](P)Cl)CO1   activation energy 58.2 ± 0.6 kcal/mol
  O/C=C(/O)CC(P)Cl   activation energy 71.0 ± 0.6 kcal/mol
  OC[C@H]1C[C@H](Cl)PO1   activation energy 71.1 ± 0.6 kcal/mol
  C=O.O=CCC(P)Cl   activation energy 107.8 ± 0.6 kcal/mol

C/C=C(/O/N=C/N)C(N)Cl
  CCC(=O)C(N)Cl.N#CN   activation energy 23.9 ± 0.7 kcal/mol

CC(=O)N1SS1
  CC(=O)N=S=S   activation energy 28.9 ± 2.2 kcal/mol
  C=C(O)N1SS1   activation energy 72.7 ± 0.4 kcal/mol

O=C=C=C1CC1=O
  C=C=C=C=O.[C-]#[O+]   activation energy 25.8 ± 2.0 kcal/mol
  O=C1C#CCC1=O   activation energy 51.4 ± 0.4 kcal/mol

C=C1ONC2C=C12
  N=C/C=C1/CC1=O   activation energy 11.0 ± 0.5 kcal/mol
  C=C=C1C=C1.N=O   activation energy 52.6 ± 0.6 kcal/mol

C=C(CC)NC(N)OC
  CCC(C)=N.COC=N   activation energy 43.3 ± 0.6 kcal/mol
  C=C(CC)[N-]C([NH3+])OC   activation energy 48.7 ± 0.6 kcal/mol
  C=C(CC)/N=C/OC.N   activation energy 52.4 ± 0.6 kcal/mol
  C=C(N)CC.COC=N   activation energy 57.7 ± 0.7 kcal/mol
  C=C(CC)NC.NC=O   activation energy 77.0 ± 0.6 kcal/mol

C=C1CCC1CO
  C=O.CC1=CCC1   activation energy 45.7 ± 0.3 kcal/mol
  C[C@]12CC[C@H]1CO2   activation energy 68.5 ± 0.3 kcal/mol
  C=CCCC(=C)O   activation energy 80.4 ± 0.3 kcal/mol
  C1C[C@H]2COC[C@H]12   activation energy 87.3 ± 0.3 kcal/mol
  C=C1CCC(O)C1   activation energy 91.0 ± 0.3 kcal/mol
  C=C1CCC1.C=O   activation energy 92.7 ± 0.3 kcal/mol